Computed reactions, easiest found (gas phase, electronic energies; reactants and products apart; closed-shell steps only)

{"reactant": "COC(O)(O)N(N)CC#CN", "reactions_kj_mol": [{"product": "CO.NC#CCN(N)C(=O)O", "barrier": 161, "reaction_energy": -7, "error": 3, "type": "loss of methanol"}, {"product": "COC(=O)N(N)CC#CN.O", "barrier": 185, "reaction_energy": -23, "error": 3, "type": "loss of water"}, {"product": "COC1(O)OC(N)=CCN1N", "barrier": 309, "reaction_energy": -130, "error": 3}]}

{"reactant": "O=CCC(CO)Cc1ccc(F)cc1", "reactions_kj_mol": [{"product": "O/C=C/C(CO)Cc1ccc(F)cc1", "barrier": 291, "reaction_energy": 34, "error": 4, "type": "[1,3] hydrogen shift"}, {"product": "O=CC[C@H]1CO[C@@]2(C=CC(F)=CC2)C1", "barrier": 300, "reaction_energy": 103, "error": 4}, {"product": "C=C(CC=O)Cc1ccc(F)cc1.O", "barrier": 301, "reaction_energy": 45, "error": 4, "type": "loss of water"}, {"product": "CC(COC=O)Cc1ccc(F)cc1", "barrier": 337, "reaction_energy": -55, "error": 4}, {"product": "O=C[C@H]1[C@@H](CO)CC2=CCC(F)=C[C@@H]21", "barrier": 378, "reaction_energy": 73, "error": 4}, {"product": "C=O.O=CCCCc1ccc(F)cc1", "barrier": 393, "reaction_energy": 82, "error": 4, "type": "loss of formaldehyde"}]}

{"reactant": "CSCCCC=O", "reactions_kj_mol": [{"product": "C=CO.C=CSC", "barrier": 246, "reaction_energy": 126, "error": 2}, {"product": "CSCC/C=C/O", "barrier": 293, "reaction_energy": 34, "error": 2, "type": "[1,3] hydrogen shift"}, {"product": "C=CCC=O.CS", "barrier": 299, "reaction_energy": 100, "error": 2, "type": "loss of methanethiol"}, {"product": "COC1CCCS1", "barrier": 303, "reaction_energy": -10, "error": 2}, {"product": "CSCCC1CO1", "barrier": 346, "reaction_energy": 91, "error": 9}, {"product": "C.O=C1CCCS1", "barrier": 362, "reaction_energy": -55, "error": 9, "type": "loss of methane"}]}

{"reactant": "C/C=C(\\N)N=S.N[C@H]1[C@@H]2CO[C@H]12", "reactions_kj_mol": [{"product": "C[C@H](/C(N)=N\\[S-])[C@@H]1C[O+]=C[C@H]1N", "barrier": 77, "reaction_energy": -158, "error": 9}]}

{"reactant": "C#CCC[C@](C)(F)O[C@H](C)F", "reactions_kj_mol": [{"product": "C#CC/C=C(/C)OC(C)F.F", "barrier": 226, "reaction_energy": 94, "error": 3, "type": "loss of hydrogen fluoride"}, {"product": "C#CCCC(=C)OC(C)F.F", "barrier": 228, "reaction_energy": 88, "error": 3, "type": "loss of hydrogen fluoride"}, {"product": "C#CC/C=C(\\C)OC(C)F.F", "barrier": 239, "reaction_energy": 93, "error": 3, "type": "loss of hydrogen fluoride"}, {"product": "C#CCCC(C)(F)OC=C.F", "barrier": 244, "reaction_energy": 96, "error": 3, "type": "loss of hydrogen fluoride"}, {"product": "C#CCCC(=C)F.CC(O)F", "barrier": 315, "reaction_energy": 107, "error": 3}, {"product": "C#CCCC(C)(O)F.C=CF", "barrier": 320, "reaction_energy": 107, "error": 3}, {"product": "C#CCCC(C)=O.CC(F)F", "barrier": 352, "reaction_energy": 47, "error": 3}]}

{"reactant": "CC(=S)C1(Cl)N=NCPN1", "reactions_kj_mol": [{"product": "C[C@]1(Cl)S[C@]12N=NCPN2", "barrier": 96, "reaction_energy": -7, "error": 3}, {"product": "C[C@]1(S)N2N=CPN[C@]21Cl", "barrier": 160, "reaction_energy": 36, "error": 3}, {"product": "C/C(S)=C(Cl)/N=N\\CP=N", "barrier": 180, "reaction_energy": 89, "error": 3}, {"product": "CC=S.ClC1=NN=CPN1", "barrier": 215, "reaction_energy": 72, "error": 3}, {"product": "C=N/N=C(/Cl)C(C)=S.N=P", "barrier": 222, "reaction_energy": 153, "error": 3, "type": "retro-[4+2] cycloaddition"}, {"product": "C=C=S.ClC1=NNCPN1", "barrier": 232, "reaction_energy": 66, "error": 3}]}